Calculated reactions, lowest barriers found (gas phase, electronic energies; products apart; closed-shell steps only)

Reactant: NC1(C(Br)=C=O)CC1
Product: NC1=C(Br)C(=O)CC1
Barrier: 27.7 ± 0.6 kcal/mol
Reaction energy: -48.6 ± 0.6 kcal/mol

Reactant: NC1(C(Br)=C=O)CC1
Product: NC(=O)C(Br)=C1CC1
Barrier: 45.5 ± 0.6 kcal/mol
Reaction energy: -15.7 ± 0.6 kcal/mol

Reactant: NC1(C(Br)=C=O)CC1
Product: NC(=C=C=O)CCBr
Barrier: 51.9 ± 2.3 kcal/mol
Reaction energy: -14.8 ± 0.6 kcal/mol

Reactant: NC1(C(Br)=C=O)CC1
Product: N=C1CC1.OC#CBr
Barrier: 67.0 ± 0.6 kcal/mol
Reaction energy: 69.6 ± 0.6 kcal/mol

Reactant: NC1(C(Br)=C=O)CC1
Product: O=C1NC2(CC2)C1Br
Barrier: 69.3 ± 0.6 kcal/mol
Reaction energy: -13.2 ± 0.6 kcal/mol

Reactant: NC1(C(Br)=C=O)CC1
Product: N[C@]12C[C@H]1C(=O)[C@@H]2Br
Barrier: 91.2 ± 0.6 kcal/mol
Reaction energy: -6.2 ± 0.6 kcal/mol

Reactant: C1=N[C@H]2O[C@@H]2CC1
Product: O=CC1CCC=N1
Barrier: 17.6 ± 2.1 kcal/mol
Reaction energy: -66.7 ± 0.5 kcal/mol

Reactant: C=C1COC(F)=C1O
Product: O=C(F)C(O)=C1CC1
Barrier: 41.9 ± 0.6 kcal/mol
Reaction energy: -4.6 ± 0.6 kcal/mol

Reactant: C=C1COC(F)=C1O
Product: C=C1COC(F)C1=O
Barrier: 67.7 ± 0.6 kcal/mol
Reaction energy: -13.5 ± 0.6 kcal/mol

Reactant: C=C1COC(F)=C1O
Product: C=C1[CH-][O+]=C(F)C1O
Barrier: 76.0 ± 0.7 kcal/mol
Reaction energy: 43.2 ± 2.1 kcal/mol

Reactant: CC(C)C(F)C#CO
Product: CC(C)C=C=C=O.F
Barrier: 49.1 ± 0.6 kcal/mol
Reaction energy: -5.0 ± 0.6 kcal/mol

Reactant: CC(C)C(F)C#CO
Product: CC(C)C=C=C(O)F
Barrier: 54.0 ± 0.6 kcal/mol
Reaction energy: -7.8 ± 0.6 kcal/mol

Reactant: CC(C)C(F)C#CO
Product: C=CC.OC=C=CF
Barrier: 57.2 ± 0.6 kcal/mol
Reaction energy: 21.1 ± 0.6 kcal/mol

Reactant: CC(C)C(F)C#CO
Product: CC(C)=CC#CO.F
Barrier: 58.9 ± 0.6 kcal/mol
Reaction energy: 7.0 ± 0.6 kcal/mol

Reactant: CC(C)C(F)C#CO
Product: CC(C)C(F)C=C=O
Barrier: 61.2 ± 0.6 kcal/mol
Reaction energy: -32.4 ± 0.6 kcal/mol

Reactant: CC(C)C(F)C#CO
Product: C[C@H]1CC(O)=C[C@@H]1F
Barrier: 67.4 ± 2.1 kcal/mol
Reaction energy: -43.4 ± 0.6 kcal/mol

Reactant: C[SiH](C)CS/C=C/CO
Product: C=[Si](C)C.OCCC=S
Barrier: 53.1 ± 0.6 kcal/mol
Reaction energy: 39.1 ± 0.6 kcal/mol

Reactant: C[SiH](C)CS/C=C/CO
Product: C=CSC[SiH](C)C.C=O
Barrier: 72.0 ± 2.1 kcal/mol
Reaction energy: 19.7 ± 0.6 kcal/mol

Reactant: C[SiH](C)CS/C=C/CO
Product: C[SiH](C)CSCC1CO1
Barrier: 72.8 ± 0.6 kcal/mol
Reaction energy: 10.0 ± 0.6 kcal/mol

Reactant: C[SiH](C)CS/C=C/CO
Product: C[Si@H]1CSC[C@H](CO)C1
Barrier: 93.9 ± 0.6 kcal/mol
Reaction energy: -17.5 ± 0.6 kcal/mol

Reactant: OC1CCSSC1
Product: OC(C=S)CCS
Barrier: 66.5 ± 2.1 kcal/mol
Reaction energy: 25.0 ± 0.5 kcal/mol

Reactant: OC1CCSSC1
Product: C1=CSSCC1.O
Barrier: 73.5 ± 0.5 kcal/mol
Reaction energy: 15.4 ± 0.5 kcal/mol

Reactant: OC1CCSSC1
Product: CC1(O)CCSS1
Barrier: 78.1 ± 0.6 kcal/mol
Reaction energy: 0.4 ± 0.5 kcal/mol

Reactant: OC1CCSSC1
Product: C=CC(O)CSS
Barrier: 79.6 ± 2.1 kcal/mol
Reaction energy: 23.9 ± 0.5 kcal/mol

Reactant: OC1CCSSC1
Product: C[C@H]1SSC[C@H]1O
Barrier: 88.2 ± 0.6 kcal/mol
Reaction energy: 3.2 ± 0.5 kcal/mol

Reactant: OC1CCSSC1
Product: CCSSCC=O
Barrier: 92.9 ± 0.5 kcal/mol
Reaction energy: 11.6 ± 0.5 kcal/mol

Reactant: OC1CCSSC1
Product: CSSCCC=O
Barrier: 93.6 ± 0.5 kcal/mol
Reaction energy: 11.0 ± 0.5 kcal/mol